Easiest reactions found, calculated (gas phase, no zero-point energy; products apart; closed-shell steps only; machine-learned potential)

Reactant: O=CC(=O)[N+](=O)[O-]
Product: O=CC(=O)ON=O
Reaction energy: -18 ± 1 kcal/mol
Barrier: 24 ± 1 kcal/mol

Reactant: O=CC(=O)[N+](=O)[O-]
Product: O=CON=O.[C-]#[O+]
Reaction energy: -21 ± 1 kcal/mol
Barrier: 26 ± 1 kcal/mol

* * *

Reactant: O=C(OC(F)(F)F)C(=O)C1CCC1
Product: C=CC/C=C(\O)C(=O)OC(F)(F)F
Reaction energy: -3 ± 1 kcal/mol
Barrier: 58 ± 2 kcal/mol

Reactant: O=C(OC(F)(F)F)C(=O)C1CCC1
Product: C=C.C=CC(=O)C(=O)OC(F)(F)F
Reaction energy: 23 ± 1 kcal/mol
Barrier: 60 ± 2 kcal/mol